Easiest reactions found, calculated (gas phase, no zero-point energy; reactants and products apart; closed-shell steps only)

product, barrier, reaction energy (kcal/mol)

# CC1=NCC=C1.CCCSN
CCCSNC1(C)C=CCN1	43.5 ± 0.9	-5.5 ± 0.8
CCCSNC1CN=C(C)C1	53.5 ± 0.8	-13.4 ± 0.8
CCCSNC1CCN=C1C	63.6 ± 0.8	-12.6 ± 0.8

# C=N[C@](C)(O)[C@@H](O)CNC
CN1CN[C@](C)(O)[C@@H](O)C1	46.1 ± 0.7	-15.7 ± 0.7
C=NC(=O)C(C)CNC.O	71.1 ± 0.7	+1.7 ± 0.7
C=N/C(C)=C(/O)CNC.O	71.8 ± 0.8	+11.3 ± 0.7
C=N.CNCC(O)C(C)=O	78.6 ± 0.7	+14.2 ± 0.7
C.C=NC(=O)C(O)CNC	87.8 ± 0.7	+9.2 ± 0.7

# CN1C(=S)[C@H]2CCC(=O)[C@H]21
CN=C=S.O=C1C=CCC1	51.1 ± 2.1	+8.8 ± 0.7
C=NC(=S)C1C=C(O)CC1	58.6 ± 0.7	+16.1 ± 0.7
CN1C(S)=C2CCC(=O)C21	79.0 ± 0.7	+38.4 ± 0.7
CN1C=C(O)CC=CC1=S	79.8 ± 0.7	+11.1 ± 0.7
CN1C(=S)C2CCC(O)=C21	81.1 ± 0.7	+32.3 ± 0.7
C/N=C1\C(=O)CCC1C=S	114.4 ± 0.9	+14.8 ± 0.7

# CC1=CN[C@H](N)[C@]1(C)N
CC1=CN=CC1(C)N.N	49.2 ± 0.6	+14.4 ± 0.6
C[C@@H](C=N)[C@@](C)(N)C=N	58.7 ± 0.7	+12.2 ± 0.6
C/C(=C/N)C(C)(N)C=N	60.5 ± 0.6	+12.6 ± 0.6
C.CC1=C(N)C(N)N=C1	73.0 ± 0.6	+7.5 ± 0.6
C[C@]12CN[C@H](N1)[C@]2(C)N	81.4 ± 2.1	+21.5 ± 0.7

# N=CC(F)(Cl)Br
F/C(Cl)=C\NBr	53.1 ± 2.2	+22.5 ± 0.4
F[C@]1(Cl)N[C@@H]1Br	58.5 ± 0.5	+14.0 ± 0.4
F[C@]1(Br)N[C@@H]1Cl	64.3 ± 0.4	+13.9 ± 0.4
F/C(Br)=C\NCl	65.1 ± 2.1	+29.1 ± 0.4
Cl.FC1(Br)C=N1	73.7 ± 0.5	+34.9 ± 0.4
ClC1(Br)C=N1.F	76.5 ± 2.1	+33.3 ± 0.4
Cl.N=C=C(F)Br	79.6 ± 2.0	+33.4 ± 0.4
N=C(F)C(Cl)Br	109.2 ± 0.5	-9.2 ± 0.4

# C=NSCN=S.O/C=C(/O)CCl
C=NS/C=N\S[C@H](O)[C@H](O)CCl	13.9 ± 2.2	-48.1 ± 2.2
O=CC(O)(CCl)CNSCN=S	22.4 ± 2.2	-33.0 ± 2.2
O/C(=C/Cl)C(O)CNSCN=S	28.9 ± 2.2	-27.7 ± 2.2
O/C=C(\CCl)OCNSCN=S	36.6 ± 2.2	-14.3 ± 2.2

# C=C=C1CC=NN(C)/C1=C/O
C=CC1=C(C=O)N(C)N=CC1	19.2 ± 0.8	-23.6 ± 0.8
C=C1OCC2=C1CC=NN2C	64.7 ± 0.8	-29.3 ± 0.8

# BOC1=NC1O
BOC(=N)C=O	22.9 ± 2.0	-32.8 ± 0.4
BO.N#CC=O	24.4 ± 0.5	-23.4 ± 0.4
BO[C]/N=C\O	37.0 ± 0.4	+12.0 ± 0.4
BOC(O)C#N	46.3 ± 0.4	-35.4 ± 0.4
BOC(=N)[C]O	46.6 ± 0.4	+18.1 ± 0.4

# C#CC(=O)C(O)C=C=O
O=C=C=CC(=O)/C=C/O	32.6 ± 0.4	-7.2 ± 0.4
C#CC(O)C(=O)C=C=O	42.1 ± 0.4	-7.6 ± 0.4
C=C=C=O.O=C=CC=O	42.6 ± 0.4	+13.1 ± 0.4
C#CC(=O)C=O.C#CO	55.7 ± 0.4	+53.3 ± 0.4
O=C1OC2=C=C[C@H]1[C@@H]2O	56.7 ± 0.4	+43.5 ± 0.4
C=C=C=O.O=C=C=CO	57.8 ± 0.4	+30.7 ± 0.4
C#CC(=O)C=C=C=O.O	60.0 ± 0.4	+27.4 ± 0.4
C=C=C(O)C(=O)C=C=O	60.7 ± 0.4	-16.7 ± 0.4
O=C1OC2=C=C[C@H]1[C@H]2O	64.1 ± 0.4	+48.1 ± 0.4
C#CC(=O)C=O.C=C=O	64.8 ± 0.4	+19.6 ± 0.4

# CC(=O)NC(=O)S
CC(=O)NC(O)=S	34.7 ± 0.5	+0.1 ± 0.5
C/C(O)=N\C(=O)S	41.6 ± 0.5	+10.7 ± 0.5
CC(=O)/N=C(/O)S	43.8 ± 0.5	+13.5 ± 0.5
C=C=O.N=C(O)S	50.8 ± 0.5	+48.1 ± 0.5
CC(=O)N=C=O.S	52.3 ± 0.5	+18.1 ± 0.5

# NOC1C=CCP1N
N=O.NP1C=CCC1	42.3 ± 0.6	+23.4 ± 2.1
NP1C[CH-]C=C1O[NH3+]	62.1 ± 0.6	+61.6 ± 0.6
NP1C[C@H]2C[C@@H]1ON2	89.5 ± 0.6	-10.2 ± 0.6

# CC1=C=CN1P(C)F
CC#C/C=N/P(C)F	1.4 ± 2.1	-80.9 ± 2.1